Isomers by computed energy, kcal/mol (gas phase, electronic energies; best shapes found; ±0.5 kcal/mol)

isomer,energy
CN1COC(=O)C1,0.0
CN(C=O)CC=O,2.4
C=NCC(=O)OC,11.4
CN1C=C(O)OC1,27.7
O=C1CN(CO)C1,28.0
C=NCOC(=C)O,30.8
CN(C=C=O)CO,34.2
OC12CN(CO1)C2,39.1
CN(C=O)C[C]O,53.6

isomer,energy
C#CC1(C)CSCC1=C(C)C,0.0
C#C[C@]1(C)CSC[C@]12C[C@H]2C,7.4
CC1=CC12CSCC2=C(C)C,14.7
C#CC(C)(CS)C(=C)C(=C)C,18.9